Loss of propene, calculated (gas phase, no zero-point energy; products apart; closed-shell steps only; from a machine-learned potential)

(barrier, reaction energy; kcal/mol)
- CC=C=CSCCC → C/C=C\C=S.C=CC: 45 ± 1, +8 ± 1
- C=CCC1CCC(=O)N1 → C=CC.O=C1CCC=N1: 56 ± 1, +29 ± 1
- C=CCC(C)(C)C(=C)O → C=C(C)C(=C)O.C=CC: 57 ± 1, +20 ± 1
- C=CCC1CCC(=O)N1 → C=CC.O=C1CC=CN1: 60 ± 1, +24 ± 1
- C/C(N)=C/OCC(C)P → C/C(N)=C/OP.C=CC: 61 ± 1, +11 ± 1
- CC(C)OB(N)N → C=CC.NB(N)O: 69 ± 1, +16 ± 1
- CC(C)OCC(C)(C)O → C=CC.CC(C)(O)CO: 70 ± 1, +19 ± 1
- C=CCC(N)(F)CC → C/C=C(/N)F.C=CC: 71 ± 1, +29 ± 1
- CCCNCC(C)=O → C=CC.CC(=O)CN: 75 ± 1, +18 ± 1
- CC(C)C(=C=C=O)OCl → C=CC.O=CC#COCl: 78 ± 1, +52 ± 1
- CC(C)CSN → C=CC.CSN: 87 ± 2, +25 ± 1
- C=CCC(C)(N)C=N → C=CC.CC(=N)C=N: 98 ± 1, +16 ± 1